Computed barriers and reaction energies (gas phase, electronic energies; relative to separate molecules; products apart, ions in contact; closed-shell steps only; machine-learned potential)

F[C:1]1=C(Br)[CH2:2]C1.NC1OC[CH:4]=[CH:3]1 → N[C@H]1OC[CH2:4][C@H:3]1[C@:1]1(F)C[CH:2]=C1Br (addition): broken C2–H5; formed C1–C3, H5–C4; Ea = 1.61 ± 0.04 eV, ΔE = -1.11 ± 0.04 eV

F[C:1]1=[C:2](Br)CC1.NC1O[CH2:4]C=[CH:3]1 → N[C@H]1O[CH:4]=C[C@@H:3]1[C@:1]1(F)CC[C@H:2]1Br (addition): broken C4–H5; formed C1–C3, C2–H5; Ea = 1.72 ± 0.04 eV, ΔE = -1.52 ± 0.04 eV

F[C:1]1=[C:2](Br)CC1.NC1O[CH2:4]C=[CH:3]1 → N[C@@H]1O[CH:4]=C[C@H:3]1[C@:1]1(F)CC[C@H:2]1Br (addition): broken C4–H5; formed C1–C3, C2–H5; Ea = 1.75 ± 0.04 eV, ΔE = -1.51 ± 0.04 eV

F[C:1]1=[C:2](Br)CC1.NC1O[CH2:4]C=[CH:3]1 → N[C@@H]1O[CH:4]=C[C@H:3]1[C@@:2]1(Br)CC[C@@H:1]1F (addition): broken C4–H5; formed C1–H5, C2–C3; Ea = 1.81 ± 0.04 eV, ΔE = -1.46 ± 0.04 eV

F[C:1]1=[C:2](Br)CC1.N[CH:3]1C=[CH:4]CO1 → N[C:3]1=C[C@@H:4]([C@@:2]2(Br)CC[C@@H:1]2F)CO1 (addition): broken C3–H5; formed C1–H5, C2–C4; Ea = 1.85 ± 0.04 eV, ΔE = -1.58 ± 0.04 eV

CC1([C:1](C)(N)[Br:2])CC1 → CC1([C:1](C)=[NH2+])CC1.[Br-:2] (dissociation): broken C1–Br2; Ea = 0.59 ± 0.03 eV, ΔE = 0.22 ± 0.03 eV

C[C:1](Br)([NH2:2])[C:3]1(C)C[CH2:4]1 → C/[C:1](Br)=[C:3](\C)C[CH2:4][NH2:2] (rearrangement): broken C1–N2, C3–C4; formed N2–C4; Ea = 4.16 ± 0.09 eV, ΔE = 0.03 ± 0.02 eV

C[C:1](Br)([NH2:2])[C:3]1(C)CC1 → C[C:1](Br)=[NH:2].C[CH:3]1CC1 (fragmentation): broken C1–C3, N2–H4; formed C3–H4; Ea = 4.47 ± 0.02 eV, ΔE = 0.90 ± 0.02 eV

CC1CC=C([NH2:1])[NH:2]1 → CC1CC=C([NH-:1])[NH2+:2]1 ([1,3] hydrogen shift): broken N1–H3; formed N2–H3; Ea = 2.47 ± 0.02 eV, ΔE = 1.57 ± 0.02 eV

CC1C[CH:1]=C([NH2:2])N1 → CC1C[CH2:1]C(=[NH:2])N1 ([1,3] hydrogen shift): broken N2–H3; formed C1–H3; Ea = 2.72 ± 0.02 eV, ΔE = -0.50 ± 0.02 eV

NC1=CC[CH:2]([CH3:1])[NH:3]1 → NC(=CC[CH:2]=[CH2:1])[NH2:3] (rearrangement): broken C1–H4, C2–N3; formed N3–H4; Ea = 3.20 ± 0.02 eV, ΔE = 0.57 ± 0.02 eV

CC1C[CH:1]=C(N)[NH:2]1 → CC1C[CH2:1]C(N)=[N:2]1 (rearrangement): broken N2–H3; formed C1–H3; Ea = 3.34 ± 0.02 eV, ΔE = -0.57 ± 0.02 eV

NC1=CC[CH:2]([CH3:1])[NH:3]1 → NC1=CC[CH:2]=[N:3]1.[CH4:1] (loss of methane): broken C1–C2, N3–H4; formed C1–H4; Ea = 3.69 ± 0.09 eV, ΔE = 0.52 ± 0.02 eV

CC[NH:1][PH:2][NH2:3] → CC[NH2:1].[PH:2]=[NH:3] (fragmentation): broken N1–P2, N3–H4; formed N1–H4; Ea = 2.04 ± 0.02 eV, ΔE = 1.79 ± 0.02 eV

CC[NH:1][PH:2][NH2:3] → CC[N:1]=[PH:2].[NH3:3] (loss of ammonia): broken N1–H4, P2–N3; formed N3–H4; Ea = 2.23 ± 0.02 eV, ΔE = 1.48 ± 0.02 eV

CC[NH:1][PH:2]N → CC/[N:1]=[P:2]\N.[H:3][H:4] (loss of hydrogen): broken N1–H3, P2–H4; formed H3–H4; Ea = 3.22 ± 0.02 eV, ΔE = 1.12 ± 0.02 eV

NP[NH:3][CH2:2][CH3:1] → NP[NH2:3].[CH2:1]=[CH2:2] (loss of ethylene): broken C1–H4, C2–N3; formed N3–H4; Ea = 3.35 ± 0.02 eV, ΔE = 0.90 ± 0.02 eV

NP[NH:3][CH2:2][CH3:1] → NP[N:3]=[CH2:2].[CH4:1] (loss of methane): broken C1–C2, N3–H4; formed C1–H4; Ea = 3.80 ± 0.09 eV, ΔE = 0.89 ± 0.02 eV

C/C=[CH:1]/C(C(=O)ON)[NH2:2] → C/C=[C-:1]/C(C(=O)ON)[NH3+:2] ([1,3] hydrogen shift): broken C1–H3; formed N2–H3; Ea = 2.96 ± 0.03 eV, ΔE = 2.87 ± 0.03 eV

C/C=C/[CH:1](N)C(ON)=[O:2] → C/C=C/[C:1](N)=C(/ON)[OH:2] ([1,3] hydrogen shift): broken C1–H3; formed O2–H3; Ea = 3.29 ± 0.03 eV, ΔE = 0.82 ± 0.03 eV

NO[C:3](C(N)/[CH:2]=C/[CH3:1])=[O:4] → NO[C@:3]1([OH:4])[C@@H](N)[C@@H:2]1C=[CH2:1] (rearrangement): broken C1–H5; formed C2–C3, O4–H5; Ea = 3.45 ± 0.03 eV, ΔE = 1.49 ± 0.03 eV

C/[CH:1]=[CH:2]/C(N)C(=O)O[NH2:3] → C[C@H:1]1[CH2:2][C@H](N)C(=O)O[NH:3]1 (rearrangement): broken N3–H4; formed C1–N3, C2–H4; Ea = 4.35 ± 0.03 eV, ΔE = -0.53 ± 0.03 eV

CC(=N)[C:2](CO)([NH:1]C)[OH:3] → CC(=N)[C:2](CO)=[O:3].C[NH2:1] (loss of methylamine): broken N1–C2, O3–H4; formed N1–H4; Ea = 1.70 ± 0.03 eV, ΔE = 0.61 ± 0.03 eV

CC(=N)[C:2](CO)([NH:1]C)[OH:3] → CC(=N)/[C:2](CO)=[N:1]/C.[OH2:3] (loss of water): broken N1–H4, C2–O3; formed O3–H4; Ea = 2.73 ± 0.03 eV, ΔE = 0.58 ± 0.03 eV

CN[C:1](CO)([OH:2])[C:3](C)=N → CN[C:1](CO)=[O:2].C[CH:3]=N (fragmentation): broken C1–C3, O2–H4; formed C3–H4; Ea = 3.27 ± 0.03 eV, ΔE = 0.10 ± 0.03 eV

CNC(O)(CO)[C:1]([CH3:2])=[NH:3] → CNC(O)(CO)[C:1]#[N:3].[CH4:2] (loss of methane): broken C1–C2, N3–H4; formed C2–H4; Ea = 4.64 ± 0.03 eV, ΔE = 0.55 ± 0.03 eV

CNCCN1CC1=[C:1]=C[NH2:2] → CNCCN1C/C1=[CH:1]/C=[NH:2] ([1,3] hydrogen shift): broken N2–H3; formed C1–H3; Ea = 2.25 ± 0.03 eV, ΔE = -0.78 ± 0.03 eV

NC=C=C1CN1C[CH2:3][NH:2][CH3:1] → NC=C=C1CN1C[CH3:3].[CH2:1]=[NH:2] (fragmentation): broken C1–H4, N2–C3; formed C3–H4; Ea = 3.96 ± 0.09 eV, ΔE = 0.66 ± 0.03 eV

CCS[CH2:1][C@H:2]([C@@H](C)CN)[OH:3] → CCS/[CH:1]=[CH:2]/C(C)CN.[OH2:3] (loss of water): broken C1–H4, C2–O3; formed O3–H4; Ea = 2.96 ± 0.03 eV, ΔE = 0.59 ± 0.03 eV

CCSC[C@@H](O)[C@@H:1](C)[CH2:2][NH2:3] → CCSCC(O)[C:1](C)=[CH2:2].[NH3:3] (loss of ammonia): broken C1–H4, C2–N3; formed N3–H4; Ea = 3.14 ± 0.03 eV, ΔE = 0.55 ± 0.03 eV

CC[S:1][CH2:2][C@@H](O)[C@@H](C)C[NH2:3] → CC[SH:1].C[C@H]1C[NH:3][CH2:2][C@H]1O (fragmentation): broken S1–C2, N3–H4; formed S1–H4, C2–N3; Ea = 3.18 ± 0.03 eV, ΔE = 0.61 ± 0.03 eV

CCSC[C@@H:1]([OH:2])[C@@H:3](C)CN → CCSC/[CH:1]=[C:3](\C)CN.[OH2:2] (loss of water): broken C1–O2, C3–H4; formed O2–H4; Ea = 3.24 ± 0.03 eV, ΔE = 0.54 ± 0.03 eV

C[C@@H](CN)[C@H](O)C[S:3][CH2:2][CH3:1] → C[C@@H](CN)[C@H](O)C[SH:3].[CH2:1]=[CH2:2] (loss of ethylene): broken C1–H4, C2–S3; formed S3–H4; Ea = 3.31 ± 0.03 eV, ΔE = 1.07 ± 0.03 eV

CCS[CH2:1][C@H:2]([C@@H](C)CN)[OH:3] → CC(CN)[CH:2]=[O:3].CCS[CH3:1] (fragmentation): broken C1–C2, O3–H4; formed C1–H4; Ea = 4.28 ± 0.03 eV, ΔE = 0.62 ± 0.03 eV

C[C@H]1NC[C@H](C[N:1]=[NH:2])P1[NH2:3] → C[C@H]1NC[C@@H]2C[N:1]([NH2:2])[NH:3]P21 (rearrangement): broken N3–H4; formed N1–N3, N2–H4; Ea = 3.23 ± 0.03 eV, ΔE = 0.49 ± 0.03 eV

C[C@H:1]1NC[C@H](CN=N)[P:2]1[NH2:3] → C[CH2:1]NCC(CN=N)[P:2]=[NH:3] (rearrangement): broken C1–P2, N3–H4; formed C1–H4; Ea = 4.01 ± 0.03 eV, ΔE = 1.18 ± 0.03 eV

C[C@H]1NC[C@H:1](CN=N)[P:2]1[NH2:3] → CC(NC[CH2:1]CN=N)[P:2]=[NH:3] (rearrangement): broken C1–P2, N3–H4; formed C1–H4; Ea = 4.06 ± 0.03 eV, ΔE = 1.08 ± 0.03 eV

C=[N:1][C:2](C)(N)/C(N)=C\[OH:3] → C/[C:2](N)=C(/N)C=[O:3].C=[NH:1] (fragmentation): broken N1–C2, O3–H4; formed N1–H4; Ea = 1.12 ± 0.03 eV, ΔE = 0.08 ± 0.03 eV

CC(N)([N:2]=[CH2:1])/[C:3](N)=C\[OH:4] → C[C@@]1(N)[NH:2][CH2:1][C@@:3]1(N)C=[O:4] (rearrangement): broken O4–H5; formed C1–C3, N2–H5; Ea = 1.51 ± 0.03 eV, ΔE = -0.16 ± 0.03 eV

C[C:3](N)(/C(N)=[CH:4]\O)[N:2]=[CH2:1] → C/[C:3](N)=C(/N)[CH2:4]O.[CH:1]#[N:2] (loss of hydrogen cyanide): broken C1–H5, N2–C3; formed C4–H5; Ea = 2.08 ± 0.03 eV, ΔE = 0.14 ± 0.03 eV

C=NC(C)(N)/[C:1](N)=C\[OH:2] → C=N[C@@](C)(N)[C@H:1](N)C=[O:2] (rearrangement): broken O2–H3; formed C1–H3; Ea = 2.10 ± 0.03 eV, ΔE = -0.28 ± 0.03 eV

CC[CH:1]([CH2:2]N)[NH:3]/C=[N:4]/C → CC/[CH:1]=[CH:2]/N.C[NH:4]C=[NH:3] (fragmentation): broken C1–N3, C2–H5; formed N4–H5; Ea = 2.49 ± 0.03 eV, ΔE = 0.73 ± 0.03 eV

CC[CH:1]([CH2:2]N)[NH:3]/C=[N:4]/C → CC/[CH:1]=[CH:2]\N.C[NH:4]C=[NH:3] (fragmentation): broken C1–N3, C2–H5; formed N4–H5; Ea = 2.59 ± 0.03 eV, ΔE = 0.73 ± 0.03 eV

CC[CH:1]([CH2:2]N)[NH:3]/C=N/C → C/N=C/[NH2:3].CC/[CH:1]=[CH:2]\N (fragmentation): broken C1–N3, C2–H4; formed N3–H4; Ea = 3.59 ± 0.03 eV, ΔE = 0.74 ± 0.03 eV

CCC(CN)[NH:1]/[CH:2]=N/C → CCC(CN)[NH2:1].C[N+]#[C-:2] (fragmentation): broken N1–C2, C2–H3; formed N1–H3; Ea = 3.83 ± 0.03 eV, ΔE = 1.22 ± 0.03 eV

C/N=C/[NH:3][CH:2](CN)[CH2:1]C → C/N=C/[N:3]=[CH:2]\CN.C[CH3:1] (loss of ethane): broken C1–C2, N3–H4; formed C1–H4; Ea = 4.48 ± 0.03 eV, ΔE = 1.15 ± 0.03 eV

CC[CH:1]([CH2:2]N)[NH:3]/C=N/C → CC/[CH:1]=[N:3]/C=N/C.N[CH3:2] (loss of methylamine): broken C1–C2, N3–H4; formed C2–H4; Ea = 4.72 ± 0.03 eV, ΔE = 1.16 ± 0.03 eV

C[O:1][CH:2](C)[CH2:3][PH2:4] → C[CH:2]=[CH2:3].C[O:1][PH2:4] (loss of propene): broken O1–C2, C3–P4; formed O1–P4; Ea = 2.68 ± 0.02 eV, ΔE = 0.53 ± 0.02 eV

C[O:1][CH:2](C)[CH2:3]P → C/[CH:2]=[CH:3]/P.C[OH:1] (loss of methanol): broken O1–C2, C3–H4; formed O1–H4; Ea = 2.86 ± 0.02 eV, ΔE = 0.76 ± 0.02 eV

C[O:1][CH:2](CP)[CH3:3] → C[OH:1].PC[CH:2]=[CH2:3] (loss of methanol): broken O1–C2, C3–H4; formed O1–H4; Ea = 3.03 ± 0.02 eV, ΔE = 0.81 ± 0.02 eV